Calculated reactions and barriers (gas phase, no zero-point energy; products apart; from a machine-learned potential)

reactant: [SiH3]C[SiH](C[CH:2]=[CH2:1])C[OH:3]
product: [SiH3]C[Si@@H]1C[C@@H:2]([CH3:1])[O:3]C1
bonds: broken O3-H4; formed C1-H4, C2-O3
barrier: 53.1 ± 0.6 kcal/mol
reaction energy: -10.9 ± 0.6 kcal/mol

reactant: OC[SiH](C[CH:2]=[CH2:1])C[SiH3:3]
product: OC[SiH]1C[CH2:2][CH2:1][SiH2:3]C1
bonds: broken Si3-H4; formed C1-Si3, C2-H4
barrier: 61.9 ± 0.6 kcal/mol
reaction energy: -25.0 ± 0.6 kcal/mol

reactant: C=C[CH2:1][SiH:2](C[SiH3])[CH2:3][OH:4]
product: C=C[CH2:1][CH2:3][SiH:2](C[SiH3])[OH:4]
bonds: broken C1-Si2, C3-O4; formed C1-C3, Si2-O4
barrier: 64.8 ± 0.6 kcal/mol
reaction energy: -38.1 ± 0.6 kcal/mol

reactant: [SiH3]C[SiH](C[CH:2]=[CH2:1])C[OH:3]
product: [SiH3]C[SiH]1C[CH2:2][CH2:1][O:3]C1
bonds: broken O3-H4; formed C1-O3, C2-H4
barrier: 67.2 ± 0.6 kcal/mol
reaction energy: -8.8 ± 0.6 kcal/mol

reactant: O[CH2:3][SiH](C[SiH3])C[CH:2]=[CH2:1]
product: O[C@@H:3]1[Si@H](C[SiH3])C[CH2:2][CH2:1]1
bonds: broken C3-H4; formed C1-C3, C2-H4
barrier: 67.5 ± 2.1 kcal/mol
reaction energy: -14.9 ± 0.6 kcal/mol

reactant: C=CC[SiH](C[SiH3:3])[CH2:1][OH:2]
product: C=CC[SiH](C[SiH2:3][OH:2])[CH3:1]
bonds: broken C1-O2, Si3-H4; formed C1-H4, O2-Si3
barrier: 75.2 ± 0.6 kcal/mol
reaction energy: -49.2 ± 0.6 kcal/mol

reactant: C=CC(C)(O)[C:1]#C[CH2:2][O:3][CH3:4]
product: C=CC(C)(O)[CH:1]=C=[CH2:2].[O:3]=[CH2:4]
bonds: broken C2-O3, C4-H5; formed C1-H5
barrier: 49.0 ± 0.4 kcal/mol
reaction energy: 7.1 ± 0.5 kcal/mol

reactant: CO[CH2:4]C#[C:3]C(C)(O)[CH:2]=[CH2:1]
product: CO[CH:4]=C=[C:3]1[C@](C)(O)[C@@H:2]1[CH3:1]
bonds: broken C4-H5; formed C1-H5, C2-C3
barrier: 54.3 ± 0.4 kcal/mol
reaction energy: 13.6 ± 0.4 kcal/mol

reactant: C=C[C:1](C)(C#C[CH2:3]OC)[OH:2]
product: C=C[C:1](C)=C=C=[CH:3]OC.[OH2:2]
bonds: broken C1-O2, C3-H4; formed O2-H4
barrier: 72.0 ± 0.4 kcal/mol
reaction energy: 8.2 ± 0.4 kcal/mol

reactant: C=CC(C)([OH:1])[C:2]#[C:3]COC
product: C=CC1(C)[O:1]/[C:2]1=[CH:3]/COC
bonds: broken O1-H4; formed O1-C2, C3-H4
barrier: 77.0 ± 0.4 kcal/mol
reaction energy: 0.8 ± 0.4 kcal/mol

reactant: C=[CH:1][C:2](C)(C#CCOC)[OH:3]
product: C=[C:1]=[C:2](C)C#CCOC.[OH2:3]
bonds: broken C1-H4, C2-O3; formed O3-H4
barrier: 79.4 ± 0.4 kcal/mol
reaction energy: 21.1 ± 0.4 kcal/mol

reactant: C=C[C:1](C#CCOC)([CH3:2])[OH:3]
product: C=C[C:1](C#CCOC)=[O:3].[CH4:2]
bonds: broken C1-C2, O3-H4; formed C2-H4
barrier: 90.1 ± 0.4 kcal/mol
reaction energy: 7.0 ± 0.4 kcal/mol